Isomers, calculated energies in kcal/mol (gas phase, electronic energies; best shapes found; ±0.7 kcal/mol)

CCC(C)CBCl < CCC(C)BCCl < BCC(C)(Cl)CC < B[C@@H](Cl)[C@@H](C)CC < BCCC(C)CCl
0.0, 31.4, 34.3, 37.5, 38.6

---

C=C1[C@@H]2CP(C)[C@H]1CN2 < C=C1C=CP(C)C1CN < C=NC1CP(C)C=C1C < C=CC1CN=CCP1C < C/P=C/C1NCC=C1C < CP1C[C@@H]2N3C[C@H]1[C@]23C
0.0, 0.9, 2.7, 5.4, 13.7, 19.9

---

C=NC1(C)CN(CC=S)C1=S < C=CS[C@@]1(S)N=C[C@]1(C)N=C < C=CS[C@@]12SN1C[C@]2(C)N=C
0.0, 21.3, 31.0

---

CC(=O)CC(/C=C\O)N=C=O < CC(=O)C[C@@H]1NC(=O)[C@H]1C=O < CC(=O)C/C=N\C(=O)/C=C\O < CC(=O)CC(N)C(=C=O)C=O < CC(=O)C[C@@H]1N=C(O)[C@H]1C=O < CC(=O)C[C@H]1[C@H](C=O)N1C=O < CC(=O)C/C=[NH+]\C(=O)/C=C/[O-]
0.0, 0.3, 2.8, 8.8, 17.0, 22.4, 27.0

---

CCC1=PC(Br)(C#N)CO1 < N#CC1(Br)COC2(CC2)P1 < N#CC(Br)(CO)P=C1CC1 < N=C1P2C3(CC3)OCC12Br
0.0, 20.6, 33.6, 40.2

---

CC[C@@H](F)CBS[C@H](O)[C@H](C)S < CC[C@@H](F)CBSC[C@H](S)CO < CCC(F)C[BH2-][S+]1CC(S)C1O
0.0, 5.6, 32.9